Isomers by computed energy, kcal/mol (gas phase, electronic energies; best shapes found)

| isomer | energy |
|---|---|
| CC(=O)OC1=CC=CC1 | 0.0 |
| C=CCC#COC(C)=O | 45.2 ± 0.4 |
| C=CCC#COC(=C)O | 70.8 ± 0.4 |
| CC(=O)OC1=C2CC2C1 | 75.1 ± 0.4 |

---

| isomer | energy |
|---|---|
| COC(=O)C(C)(O)SC | 0.0 |
| C=C(SC)C(O)(O)OC | 21.6 ± 0.6 |
| CO[C@]1(O)O[C@]1(C)SC | 34.5 ± 0.6 |

---

| isomer | energy |
|---|---|
| NC(=O)CC#Cc1ccncc1 | 0.0 |
| N=C(O)CC#Cc1ccncc1 | 11.7 ± 0.8 |
| O=C1CC#C[C@H]2C=CN=C[C@@H]2N1 | 51.9 ± 0.8 |

---

| isomer | energy |
|---|---|
| C/C=C1/COC(C)(N)O1 | 0.0 |
| C/C=C(/CO)OC(C)=N | 6.5 ± 0.6 |
| C=C(N)O/C(=C\C)CO | 20.8 ± 0.6 |

---

| isomer | energy |
|---|---|
| C=C=CBr | 0.0 |
| C#CCBr | 0.4 ± 0.3 |
| BrC1C=C1 | 15.2 ± 0.3 |

---

| isomer | energy |
|---|---|
| C=C=C(Cl)CF | 0.0 |
| C=C=C(F)CCl | 0.6 ± 0.4 |
| FCC#CCCl | 1.9 ± 0.4 |

---

| isomer | energy |
|---|---|
| O=C/C=C1\CCO1 | 0.0 |
| O=CC#CCCO | 13.8 ± 0.3 |
| OC=C=C1CC1O | 41.0 ± 0.3 |

---

| isomer | energy |
|---|---|
| C#CC(C)(C)C | 0.0 |
| C#CCC(C)C | 1.0 ± 0.2 |
| C#CC(C)CC | 1.5 ± 0.2 |
| C=C1CC1(C)C | 4.9 ± 0.2 |

---

| isomer | energy |
|---|---|
| N[C@H]1[C@H]2C=CC(=O)S[C@@H]12 | 0.0 |
| N=CC1=CC=CC(O)S1 | 0.5 ± 0.6 |
| N=CC1(O)C=CC=CS1 | 2.0 ± 0.6 |
| N=C/C=C/C=C\C(O)=S | 3.3 ± 0.6 |
| N=CC1C=CC=C(O)S1 | 3.4 ± 0.6 |
| N=C/C=C\C=C/C(O)=S | 6.8 ± 0.6 |
| N=CC(S)/C=C\C=C=O | 19.6 ± 0.6 |

---

| isomer | energy |
|---|---|
| OB(O)C1=CC=CC1 | 0.0 |
| C/C=C/C#CB(O)O | 22.7 ± 0.6 |
| C=CCC#CB(O)O | 27.8 ± 0.6 |
| OB1C#CCCCO1 | 41.3 ± 0.6 |